Computed activation energies (electronic energies, gas phase; relative to separate molecules; ±0.04 eV)

reactant: CC(=O)N[C:1]#C[CH3:2].OO[CH:4]=[O:3]
product: CC(=O)N[C:1](=C=[CH2:2])[CH:4](OO)[OH:3]
bonds: broken C2–H5; formed C1–C4, H5–O3
barrier: 1.55 eV

reactant: C(=[O:3])[O:4][OH:5].CC(=O)Nc1cc[cH:1][s:2]1
product: C([OH:3])=[O:4].CC(=O)NC(/C=C\[CH:1]=[O:5])=[S:2]
bonds: broken C1–S2, O4–O5, O5–H6; formed C1–O5, O3–H6
barrier: 0.85 eV

reactant: CC(=O)Nc1c[cH:1][cH:2]s1.O=CO[OH:3]
product: CC(=O)NC1=C[CH2:1][CH:2]([O:3]OC=O)S1
bonds: broken O3–H4; formed C1–H4, C2–O3
barrier: 2.11 eV

reactant: CC(=O)[NH:1]c1cccs1.OO[CH:3]=[O:2]
product: CC(=O)[N:1](c1cccs1)[CH:3](OO)[OH:2]
bonds: broken N1–H4; formed N1–C3, H4–O2
barrier: 2.18 eV